Calculated relative energies of isomers, kJ/mol (gas phase, electronic energies; best shapes found; ±1.2 kJ/mol)

| isomer | energy |
|---|---|
| C=C1C=CC=CO1 | 0 |
| O=C1C[C@H]2C=C[C@@H]12 | 97 |
| C=C1O[C@@H]2C=C[C@H]12 | 174 |